Calculated reactions (electronic energies, gas phase; from a machine-learned potential)

reactant: C=C(S)P(C)C1(C)CC1
product: C=C([S-])[PH+](C)C1(C)CC1
barrier: 30.5 ± 0.6 kcal/mol

reactant: C=C(S)P(C)C1(C)CC1
product: CC(=S)P(C)C1(C)CC1
barrier: 53.0 ± 0.6 kcal/mol

reactant: C=C(S)P(C)C1(C)CC1
product: CP(CC=S)C1(C)CC1
barrier: 56.1 ± 2.1 kcal/mol

reactant: C=C(S)P(C)C1(C)CC1
product: C/P=C(\C)S.CC1=CC1
barrier: 66.5 ± 0.7 kcal/mol

reactant: C#C[C@]1(C)C(=C=C)C[C@@H]1C
product: CC1=C=CCC#CCC1C
barrier: 29.2 ± 0.4 kcal/mol

reactant: CS/C(C)=N/N(C)OO
product: C/N=N/C(C)=[S+]\C.[O-]O
barrier: 32.6 ± 2.1 kcal/mol

reactant: CS/C(C)=N/N(C)OO
product: C=C(/N=N/C)SC.OO
barrier: 41.6 ± 2.1 kcal/mol

reactant: C#C/C(S)=C1\CCOC1
product: C=C=C(S)C1=CCOC1
barrier: 48.2 ± 0.6 kcal/mol

reactant: C#C/C(S)=C1\CCOC1
product: C=C1S/C1=C1/CCOC1
barrier: 61.0 ± 0.6 kcal/mol

reactant: C#C/C(S)=C1\CCOC1
product: C#C[C@@]1(S)[C@H]2COC[C@H]21
barrier: 68.8 ± 2.1 kcal/mol

reactant: C#C/C(S)=C1\CCOC1
product: C=C=C(S)[C@]12CO[C@H]1C2
barrier: 73.2 ± 0.8 kcal/mol

reactant: C#C/C(S)=C1\CCOC1
product: C#C/C(S)=C(\C=C)CO
barrier: 76.0 ± 0.6 kcal/mol